Calculated start, saddle point and product (electronic energies, gas phase; machine-learned potential, ±1.6 kJ/mol)

C=C1[C@@](C)(O)C[C@]1(C)O → CC(=O)[C@]1(C)C[C@]1(C)O

Reactant (Å):
C 0.69 1.01 -1.70
C 0.15 0.44 -0.63
C -1.12 -0.37 -0.40
C -2.32 0.44 0.02
O -1.53 -1.19 -1.48
C -0.37 -1.06 0.78
C 0.70 0.06 0.74
C 2.15 -0.34 0.83
O 0.37 1.02 1.74
H 0.13 1.08 -2.63
H 1.69 1.41 -1.68
H -3.12 -0.24 0.31
H -2.67 1.06 -0.80
H -2.07 1.07 0.87
H -0.75 -1.60 -1.85
H -0.92 -1.15 1.72
H 0.04 -2.02 0.48
H 2.37 -0.72 1.83
H 2.39 -1.11 0.10
H 2.80 0.52 0.64
H 0.82 1.84 1.52

Transition state (Å), 269 kJ/mol above it:
C 0.68 0.03 -1.84
C 0.08 0.41 -0.61
C -1.27 -0.22 -0.51
C -2.44 0.33 0.26
O -1.58 -0.91 -1.58
C -0.20 -0.97 0.69
C 0.69 0.25 0.76
C 2.18 0.07 0.83
O 0.20 1.12 1.75
H 0.22 0.54 -2.69
H 1.75 -0.09 -1.91
H -3.11 -0.49 0.50
H -2.98 1.02 -0.40
H -2.14 0.85 1.16
H -0.26 -0.89 -1.98
H -0.87 -1.12 1.53
H 0.26 -1.86 0.28
H 2.45 -0.23 1.85
H 2.53 -0.70 0.14
H 2.69 1.00 0.59
H 0.56 1.99 1.58

Product (Å), at -42 kJ/mol:
C 0.55 -0.78 -1.67
C -0.13 -0.32 -0.40
C -1.50 0.25 -0.63
C -2.57 0.10 0.41
O -1.73 0.81 -1.69
C 0.19 -1.02 0.92
C 0.71 0.36 0.69
C 2.17 0.63 0.48
O 0.07 1.34 1.46
H 0.76 0.06 -2.32
H 1.48 -1.30 -1.45
H -2.80 -0.96 0.54
H -3.46 0.62 0.08
H -2.23 0.48 1.37
H -0.09 -1.47 -2.21
H -0.61 -1.12 1.64
H 0.89 -1.84 0.88
H 2.64 0.78 1.45
H 2.67 -0.20 -0.02
H 2.31 1.53 -0.12
H 0.11 2.17 0.97

Bond lengths, start to saddle to product (Å; atoms in order): C3–C6 1.56, 1.77, 2.61; O5–H15 0.96, 1.38, 2.85; C1–H15 2.99, 1.32, 1.09; C2–C6 2.12, 1.92, 1.52